Isomers, calculated energies in kcal/mol (gas phase, no zero-point energy; best shapes found; machine-learned potential, ±0.6 kcal/mol)

| isomer | energy |
|---|---|
| CC/C=C/C1=PCCC1C | 0.0 |
| C=C/C=C\[C@H]1PCC[C@@H]1C | 7.7 |
| CC1CCP/C1=C\C1CC1 | 13.8 |

| isomer | energy |
|---|---|
| C=CP1NCNC1C | 0.0 |
| CC1=NCNC(C)P1 | 1.3 |
| C[C@H]1NCN2[C@H](C)P12 | 10.0 |
| C[C@H]1N[C@H]2[C@H](C)N2P1 | 15.0 |
| C=N[C@H](C)P1N[C@@H]1C | 17.9 |
| C=CP1C(C)N1CN | 20.4 |
| C/C=[N+]1\CNC(C)[P-]1 | 20.4 |
| C/C=N/CN1PC1C | 22.2 |